Easiest reactions found, calculated (gas phase, no zero-point energy; products apart; closed-shell steps only; machine-learned potential, ±0.6 kcal/mol)

From C=N[C@@]1(O)CC[C@@H](C)C1
  C=NC1=CCC(C)C1.O   barrier 59.4 kcal/mol, energy change 14.8 kcal/mol  (loss of water)
  CC1CC/C(=N\CO)C1   barrier 67.4 kcal/mol, energy change -1.9 kcal/mol  ([1,3] shift of a group)
  C=NC(=O)CCC(C)C   barrier 78.8 kcal/mol, energy change 0.4 kcal/mol
  C=NC(=O)CC(C)CC   barrier 79.1 kcal/mol, energy change 0.7 kcal/mol

---

From CC1=C=C(C=S)N=CO1
  CC#C/C(C=S)=N\C=O   barrier 14.5 kcal/mol, energy change -16.2 kcal/mol  (ring opening)
  C#N.CC(=O)C#CC=S   barrier 26.0 kcal/mol, energy change -4.0 kcal/mol  (retro-[4+2] cycloaddition)
  CC(=O)C1=C2N=CSC21   barrier 49.9 kcal/mol, energy change -6.5 kcal/mol